Loss of ketene, calculated (gas phase, electronic energies; products apart; closed-shell steps only; machine-learned potential)

(barrier, reaction energy; kcal/mol)
- CC(=O)CC(C)(C)C → C=C=O.CC(C)(C)C: 91.1 ± 0.3, 26.4 ± 0.3
- CC(=O)OCC(=O)COC(F)(F)F → C=C=O.O=C(CO)COC(F)(F)F: 78.0 ± 0.9, 38.0 ± 0.9
- CC(=O)CP(C)C → C=C=O.CP(C)C: 89.7 ± 0.5, 28.3 ± 0.5
- CCCC(C)=O → C=C=O.CCC: 89.9 ± 0.2, 28.1 ± 0.2
- CC(=O)CC(C)C → C=C=O.CC(C)C: 90.1 ± 0.3, 27.9 ± 0.3
- COCCC(C)=O → C=C=O.CCOC: 89.0 ± 0.3, 27.7 ± 0.3
- CC(=O)CCF → C=C=O.CCF: 90.2 ± 0.4, 26.8 ± 0.4
- COC(=O)CC(C)=O → C=C(O)OC.C=C=O: 62.6 ± 0.3, 51.3 ± 0.3
- C=CC(Br)(N=C)C(C)=O → C=C/C(Br)=N/C.C=C=O: 60.4 ± 0.7, 18.7 ± 0.6
- CC(=O)CCc1ccccc1 → C=C=O.CCc1ccccc1: 93.1 ± 0.4, 28.5 ± 0.4